Isomers by computed energy, kcal/mol (electronic energies, gas phase; best shapes found)

| isomer | energy |
|---|---|
| C=CC(N)O[SiH2]Cl | 0.0 |
| Cl[SiH2]C1CCNO1 | 56.2 ± 0.5 |
| C=CC(ON)[SiH2]Cl | 71.0 ± 0.5 |

---

| isomer | energy |
|---|---|
| CCC(=O)C1=CCC1 | 0.0 |
| C=CC(=C)/C(O)=C/C | 3.1 ± 0.3 |
| C/C=C(\O)C1=CCC1 | 8.6 ± 0.3 |
| C=CC(O)=C1CCC1 | 9.4 ± 0.3 |
| C[C@@H]1C(O)=C2CC[C@H]21 | 39.1 ± 0.3 |

---

| isomer | energy |
|---|---|
| C[C@H]1OCC[C@@H]1N(C)C | 0.0 |
| C=C[C@@H]([C@@H](C)O)N(C)C | 8.1 ± 0.7 |
| C[C@H]1O[C@H](C)C1N(C)C | 12.9 ± 0.7 |

---

| isomer | energy |
|---|---|
| C=C1C=C(C)NCN1 | 0.0 |
| C=NC(=C)/C=C(/C)N | 12.5 ± 0.6 |
| C=N/C(C)=C/C(C)=N | 13.5 ± 0.6 |
| C=N[C@@H]1C[C@H]1C(C)=N | 21.1 ± 0.6 |
| C=NC1=CC(C)(N)C1 | 27.3 ± 0.6 |
| C=C1C(C(C)=N)N1C | 38.0 ± 0.6 |